Addition: 10 computed examples (electronic energies, gas phase; relative to separate molecules; closed-shell steps only; from a machine-learned potential, ±0.04 eV)

(barrier, reaction energy; eV)
- C=N/C=C/BC.C=c1ooc(=S)c1=C → C=N/C=C/B(C)SC1=C(C)C(=C)OO1: 0.57, -2.05
- C=C(O)/N=C/P.CSC(=N)N=O → CSC(N)(CC(=O)/N=C/P)N=O: 0.63, -1.37
- C#CC(C)C=C.N=C=C1COC1 → C=CC(C)C(=C)C1(C#N)COC1: 0.83, -2.89
- N/C(F)=C/S.O=C1C(F)=C1F → NC(F)(C=S)C1(O)C(F)=C1F: 1.36, -0.30
- CC(F)[SiH2]N.CC/C(O)=N\C → CC[C@@H](O)N(C)[Si@H](N)[C@H](C)F: 1.36, -1.39
- C/N=C(/C)NS.NSC1=CCN1 → CNC(C)(NS)NSC1=CCN1: 1.46, -0.44
- C=C=NC#CC.CC(=S)PCS → C=C=N[C]C(C)SCPC(C)=S: 1.64, -0.05
- N=C(O)O.NC1=CCC=N1 → N[C@@H]1N=CC[C@H]1NC(=O)O: 1.99, -1.31
- CC1=C[SiH]1O.NC1(O)CS1 → C[C@@]1(N[C@]2(O)CS2)C[Si@H]1O: 2.06, -0.47
- N=C(O)O.NC1=CCC=N1 → N=C1N=CCC1NC(O)O: 2.68, -0.16